Isomers, calculated energies in kcal/mol (electronic energies, gas phase; best shapes found; machine-learned potential, ±0.5 kcal/mol)

isomer,energy
[O-][n+]1ccc(F)o1,0
[O-][n+]1cc(F)co1,4
O=NOC1(F)C=C1,32
O=[N+]([O-])C1C=C1F,40
O=NOC1C=C1F,43

---

isomer,energy
C/N=C(Cl)\N=C\OC,0
C=N/C(Cl)=N\COC,16
C=N[C-](Cl)/[NH+]=C/OC,49

---

isomer,energy
FC1=COCPC1,0
C=C(F)CPC=O,1
OCC1(F)C=PC1,4
FPCC1=COC1,5
F[C@@]12CO[C@@H]1PC2,19

---

isomer,energy
CC1=NC(P)=C(S)C(O)O1,0
OC1C=C(P)N=C(CS)O1,4
CC(=O)/N=C(/P)C(S)C=O,8
C=C1N=C(P)[C@@H](S)[C@@H](O)O1,11
C=C(O)/N=C(/P)C(S)C=O,26
C=C(/N=C(/P)C=S)OCO,41